[1,3] shift of a group, calculated barrier and reaction energy (gas phase, electronic energies; closed-shell steps only; machine-learned potential, ±0.5 kcal/mol)

barrier, reaction energy in kcal/mol
C[C@@H]1C=N[C@@](Cl)(/C=C/N)S1>>C[C@@H]1C=N/C(=C/[C@H](N)Cl)S1  16  -7
C[C@@H]1C=N[C@@](Cl)(/C=C/N)S1>>C[C@H]1S[C@@H]1/N=C(Cl)\C=C\N  46  10
CCS(C)=O>>[CH2-][S+](C)OC  89  39
CS(=O)CCF>>[CH2-][S+](C)OCF  88  28
CS(=O)CCC#N>>[CH2-][S+](C)OCC#N  84  38